Ring closure (ring of 6), calculated reaction energy and barrier (gas phase, electronic energies; closed-shell steps only; from a machine-learned potential, ±0.7 kcal/mol)

(reaction energy, barrier; kcal/mol)
- C=COCC(=C=S)CC → CCC1=C([S-])CC=[O+]C1: 13.8, 18.3
- C=C=CC(=S)OC1=CCN1 → C=C1C=C([S-])OC2=CC[NH+]12: 3.5, 25.9
- C=CC(=[NH2+])OCOC → C[O+]1CC=C(N)OC1: 29.1, 32.0
- CC#CC(=C=C=C=N)NC → CNC1=C=C(C)C(=N)C#C1: 22.9, 37.1
- O=C(F)/C(Cl)=C1\C2=CC21 → FC1=C(Cl)C2=C3[C@H]2[C@@H]3O1: 52.3, 58.4